Calculated start, saddle point and product (gas phase, electronic energies; from a machine-learned potential, ±2 kJ/mol)

NCN1CC[SiH](S)C1 → S[Si]12CCN(CN1)C2.[H][H] (loss of hydrogen)

Reactant (Å):
N -0.86 1.80 0.17
C -1.60 0.70 0.82
N -1.02 -0.60 0.59
C 0.26 -0.80 1.28
C 1.44 -0.09 0.56
Si 0.89 -0.13 -1.23
S 1.92 -1.65 -2.37
C -0.82 -0.85 -0.85
H -1.48 2.47 -0.24
H -0.27 2.30 0.82
H -2.60 0.70 0.40
H -1.67 0.84 1.89
H 0.46 -1.87 1.28
H 0.15 -0.48 2.31
H 2.37 -0.62 0.73
H 1.57 0.94 0.92
H 1.03 1.12 -1.99
H 2.93 -0.87 -2.74
H -1.64 -0.44 -1.43
H -0.80 -1.93 -1.02

Transition state (Å), 197 kJ/mol above it:
N -0.62 1.35 -0.38
C -1.51 0.69 0.62
N -1.13 -0.70 0.79
C 0.12 -0.83 1.57
C 1.34 -0.29 0.77
Si 0.58 0.06 -0.91
S 1.29 -0.40 -2.87
C -0.80 -1.22 -0.57
H -1.13 1.81 -1.13
H 0.52 1.88 -0.44
H -2.53 0.73 0.25
H -1.45 1.20 1.58
H 0.24 -1.89 1.79
H -0.01 -0.31 2.51
H 2.15 -1.03 0.71
H 1.75 0.61 1.21
H 1.46 1.68 -0.96
H 2.17 0.61 -2.94
H -1.69 -1.16 -1.21
H -0.50 -2.26 -0.49

Product (Å), at 26 kJ/mol:
N -0.70 1.13 -0.51
C -1.61 0.56 0.52
N -1.23 -0.83 0.82
C 0.07 -0.87 1.54
C 1.27 -0.50 0.62
Si 0.28 -0.23 -0.94
S 1.20 -0.12 -2.84
C -1.00 -1.52 -0.49
H -1.19 1.62 -1.25
H 1.65 2.78 -0.51
H -2.64 0.56 0.17
H -1.55 1.12 1.45
H 0.18 -1.89 1.92
H -0.01 -0.20 2.40
H 2.00 -1.30 0.55
H 1.77 0.40 0.95
H 2.34 3.03 -0.64
H 2.02 0.88 -2.49
H -1.92 -1.52 -1.07
H -0.68 -2.54 -0.31

Bond lengths, start to saddle to product (Å; atoms in order): N1–H10 1.01, 1.26, 2.87; Si6–H17 1.47, 1.84, 3.87; N1–Si6 2.96, 1.85, 1.73; H10–H17 3.31, 1.09, 0.74